Calculated relative energies of isomers, kJ/mol (gas phase, electronic energies; best shapes found; ±2 kJ/mol)

isomer,energy
CNOC1(C)CS1,0
C=C(CS)ONC,15
CNOC(C)C=S,20

isomer,energy
CC(=O)C(N)(F)Cl,0
CC(O)(Cl)C(=N)F,12
C=C(O)C(N)(F)Cl,49